Isomers by computed energy, kJ/mol (gas phase, no zero-point energy; best shapes found)

C[C@@H]1C[C@H](N)C=N1  0
C/C=C/C(N)=C\N  50 ± 2
C/C=C/C(N)C=N  64 ± 2
C[C@@H]1C[C@@]1(N)C=N  81 ± 2
CC[C@@H]1N[C@H]1C=N  93 ± 2
CC[C@@H]1N[C@@H]1C=N  101 ± 2

CC(Cl)(C=N)CO  0
C[C@@H]1CO[C@]1(N)Cl  33 ± 2
C[C@@]1(Cl)CO[C@@H]1N  38 ± 2

C/C=C1/CSNSNO1  0
CCC(=O)CS(=N)#[N+][S-]  4 ± 9
C=C(CC)ONSN=S  73 ± 3

C=C/N=C(\C)OCOC=N  0
C=CN1C(=C)OCOC1N  21 ± 3
C=C(/N=C/C)OCOC=N  28 ± 3
C=CNC(=C)OCOC=N  38 ± 3
C=C1OCO[C@@H]2N[C@@H](C)N12  53 ± 3

C=C1[C@@H](/C=C/C)[C@@H](C)CN1C  0
C=C[C@@H]1[C@H]2[C@@H](C)CN(C)[C@]21C  47 ± 3
C=C1[C-](/C=C/C)C(C)C[NH+]1C  194 ± 3

COC(Cl)(SC)/C(S)=C\O  0
CS[C@@]1(Cl)OC[C@@]1(S)CO  12 ± 3
COC(Cl)(SC)C(=S)CO  13 ± 3

N=CCC/C=C(\Cl)C=O  0
N=CCC/C=C(/Cl)C=O  16 ± 3
CCC1C=NOC=C1Cl  101 ± 3
Cl/C1=C/O/N=C\CCC1  143 ± 3
ClC1=CON[C@@H]2CC[C@H]12  160 ± 3

NCC=C(N)N  0
C=CC(N)(N)N  11 ± 2
CC1NC1(N)N  52 ± 2
C=[C-]C(N)(N)[NH3+]  288 ± 2

CC(=S)/C=C(\Cl)C(C)(C)O  0
CC(S)C1=C(Cl)C(C)(C)O1  57 ± 3
CC(S)=C=C(Cl)C(C)(C)O  61 ± 3

COCC(Cl)(C=O)CF  0
COC[C@H](Cl)[C@H](F)C=O  3 ± 3
COC/C(Cl)=C(/O)CF  17 ± 3
COC[C@@]1(Cl)[C@H](O)[C@H]1F  86 ± 3